Calculated reactions, lowest barriers found (gas phase, no zero-point energy; reactants and products apart)

Reactions of C=CC(S/C=C/c1cccs1)C(N)=O

| product | barrier (kcal/mol) | reaction energy (kcal/mol) |
|---|---|---|
| NC(=O)/C=C\CC(C=S)c1cccs1 | 21.1 ± 1.0 | -1.7 ± 1.0 |
| C=CC(S/C=C/c1cccs1)C(=N)O | 48.0 ± 1.0 | 12.9 ± 1.0 |
| C=C/C(SC/C=C1/C=CC=[S+]1)=C(\N)[O-] | 58.7 ± 1.0 | 35.1 ± 2.2 |
| C=CC1[SH+][CH-]C(c2cccs2)NC1=O | 71.2 ± 1.0 | 48.7 ± 1.0 |
| O=C1NCCC1S/C=C/c1cccs1 | 82.9 ± 1.0 | -14.2 ± 1.0 |
| C=CCS/C=C/c1cccs1.N=C=O | 85.2 ± 1.0 | 15.3 ± 1.0 |

* * *

Reactions of CC(Cl)N=S.ON=C1SS1

| product | barrier (kcal/mol) | reaction energy (kcal/mol) |
|---|---|---|
| CC(Cl)NSC1(N=O)SS1 | 17.3 ± 2.1 | -31.1 ± 2.1 |

* * *

Reactions of C=CC(Cl)S/C=C\P(C)C

| product | barrier (kcal/mol) | reaction energy (kcal/mol) |
|---|---|---|
| CP(C)C(C=S)C/C=C/Cl | 33.0 ± 0.7 | -4.4 ± 0.7 |

* * *

Reactions of NC1=NCCC12C=C2

| product | barrier (kcal/mol) | reaction energy (kcal/mol) |
|---|---|---|
| C#CC1CCN=C1N | 50.9 ± 0.6 | -18.7 ± 0.6 |
| N=C1NCCC12C=C2 | 52.4 ± 0.6 | 0.8 ± 0.6 |
| C=CC1=C(N)N=CC1 | 59.3 ± 0.6 | -33.8 ± 0.6 |
| N=C=NCCC1C=C1 | 92.4 ± 0.6 | 21.6 ± 0.6 |